Lowest calculated barriers found (gas phase, no zero-point energy; reactants and products apart; closed-shell steps only)

reactant: C=C(F)C1=NN1.O=C1CC2ON12
product: C[C@](F)(OC1=C[C@H]2ON12)C1=NN1
barrier: 47.8 ± 0.9 kcal/mol
reaction energy: 8.9 ± 0.8 kcal/mol

reactant: C=C(F)C1=NN1.O=C1CC2ON12
product: O=C1[C@H](CC(F)=C2NN2)[C@H]2ON12
barrier: 58.2 ± 0.9 kcal/mol
reaction energy: -14.7 ± 0.8 kcal/mol

reactant: C=C(F)C1=NN1.O=C1CC2ON12
product: C/C(F)=C1/NN1C12CC(=O)N1O2
barrier: 64.0 ± 0.9 kcal/mol
reaction energy: -22.9 ± 0.8 kcal/mol


reactant: N=C/C(N)=C(\N)O
product: N=C(O)/C(N)=C\N
barrier: 6.9 ± 0.5 kcal/mol
reaction energy: -3.2 ± 0.5 kcal/mol

reactant: N=C/C(N)=C(\N)O
product: N=C/C(N)=C(\[NH3+])[O-]
barrier: 47.8 ± 0.5 kcal/mol
reaction energy: 32.0 ± 0.5 kcal/mol

reactant: N=C/C(N)=C(\N)O
product: N=CC(N)C(=N)O
barrier: 67.9 ± 0.5 kcal/mol
reaction energy: 5.8 ± 0.5 kcal/mol


reactant: C/C=C1\C[C@H](S)[C@@H]1CSC
product: C=C(CC)C(C=S)CSC
barrier: 42.7 ± 0.7 kcal/mol
reaction energy: -1.9 ± 0.7 kcal/mol

reactant: C/C=C1\C[C@H](S)[C@@H]1CSC
product: C/C=C(\CC=S)CCSC
barrier: 66.0 ± 0.7 kcal/mol
reaction energy: -3.1 ± 0.7 kcal/mol

reactant: C/C=C1\C[C@H](S)[C@@H]1CSC
product: C/C=C(\C)C(C=S)CSC
barrier: 67.7 ± 0.7 kcal/mol
reaction energy: -2.9 ± 0.7 kcal/mol


reactant: C=NC1[C@H](C)C[C@H]1C
product: C=CCC(C)/C=N/C
barrier: 52.8 ± 0.6 kcal/mol
reaction energy: -3.1 ± 0.6 kcal/mol


reactant: CC(C)(C)C(C=C=O)C[SiH3]
product: CC(C)(C)[C@H]1C[SiH2][C@@H]1C=O
barrier: 36.0 ± 0.7 kcal/mol
reaction energy: -10.5 ± 0.7 kcal/mol

reactant: CC(C)(C)C(C=C=O)C[SiH3]
product: C=C(C)C.O=C/C=C/C[SiH3]
barrier: 65.5 ± 0.7 kcal/mol
reaction energy: 18.0 ± 0.7 kcal/mol

reactant: CC(C)(C)C(C=C=O)C[SiH3]
product: CC1(C)CC(O)=CC1C[SiH3]
barrier: 73.5 ± 0.7 kcal/mol
reaction energy: -11.1 ± 0.7 kcal/mol

reactant: CC(C)(C)C(C=C=O)C[SiH3]
product: CC(C([SiH3])=C=O)C(C)(C)C
barrier: 93.9 ± 0.7 kcal/mol
reaction energy: -8.5 ± 0.7 kcal/mol

reactant: CC(C)(C)C(C=C=O)C[SiH3]
product: CC(C[SiH3])C(C)(C)C=C=O
barrier: 95.6 ± 0.7 kcal/mol
reaction energy: 0.9 ± 0.7 kcal/mol

reactant: CC(C)(C)C(C=C=O)C[SiH3]
product: CC(C)C.O=C=C/C=C/[SiH3]
barrier: 101.9 ± 0.7 kcal/mol
reaction energy: 18.3 ± 0.7 kcal/mol


reactant: C/C(F)=C(\OC=S)[SiH2]O
product: C/C(F)=C1\OCS[SiH]1O
barrier: 43.5 ± 0.6 kcal/mol
reaction energy: -29.0 ± 0.6 kcal/mol

reactant: C/C(F)=C(\OC=S)[SiH2]O
product: C/C(F)=C(/[SiH2]O)SC=O
barrier: 43.7 ± 0.6 kcal/mol
reaction energy: -15.9 ± 0.7 kcal/mol

reactant: C/C(F)=C(\OC=S)[SiH2]O
product: CC1(F)SCO/C1=[SiH]/O
barrier: 57.3 ± 0.6 kcal/mol
reaction energy: 20.7 ± 0.7 kcal/mol

reactant: C/C(F)=C(\OC=S)[SiH2]O
product: C=C(F)C1([SiH2]O)OCS1
barrier: 62.4 ± 0.7 kcal/mol
reaction energy: 18.4 ± 0.7 kcal/mol

reactant: C/C(F)=C(\OC=S)[SiH2]O
product: CC(F)=C=[SiH]O.O=CS
barrier: 71.3 ± 2.1 kcal/mol
reaction energy: 38.8 ± 0.6 kcal/mol

reactant: C/C(F)=C(\OC=S)[SiH2]O
product: C=C=C(OC=S)[SiH2]O.F
barrier: 72.7 ± 0.6 kcal/mol
reaction energy: 29.1 ± 0.6 kcal/mol


reactant: C=CCC1CCOC1
product: C1=COCC1.C=CC
barrier: 59.1 ± 0.4 kcal/mol
reaction energy: 19.6 ± 0.3 kcal/mol

reactant: C=CCC1CCOC1
product: CCCC1=COCC1
barrier: 77.1 ± 0.4 kcal/mol
reaction energy: -5.9 ± 0.3 kcal/mol

reactant: C=CCC1CCOC1
product: C1C[C@@H]2COC[C@H]1C2
barrier: 83.9 ± 2.0 kcal/mol
reaction energy: -19.2 ± 0.3 kcal/mol

reactant: C=CCC1CCOC1
product: C=CCC(C=C)CO
barrier: 84.9 ± 0.3 kcal/mol
reaction energy: 8.1 ± 0.3 kcal/mol

reactant: C=CCC1CCOC1
product: C=CCC(=C)CCO
barrier: 85.7 ± 0.3 kcal/mol
reaction energy: 7.7 ± 0.3 kcal/mol

reactant: C=CCC1CCOC1
product: C[C@H]1C[C@H]2CO[C@@H]1C2
barrier: 91.8 ± 0.4 kcal/mol
reaction energy: -16.2 ± 0.3 kcal/mol


reactant: CC1=C=C[C@H](C)[C@@H](C)N1
product: C#CC(C)=N.C/C=C/C
barrier: 46.4 ± 0.6 kcal/mol
reaction energy: 12.8 ± 0.6 kcal/mol

reactant: CC1=C=C[C@H](C)[C@@H](C)N1
product: CC1=C2C[C@@]2(C)[C@@H](C)N1
barrier: 56.7 ± 0.6 kcal/mol
reaction energy: 7.0 ± 0.7 kcal/mol

reactant: CC1=C=C[C@H](C)[C@@H](C)N1
product: CC1=[C-]C=C(C)C(C)[NH2+]1
barrier: 58.1 ± 0.6 kcal/mol
reaction energy: 29.4 ± 0.6 kcal/mol

reactant: CC1=C=C[C@H](C)[C@@H](C)N1
product: CC=C=CC(C)C(C)=N
barrier: 63.8 ± 0.6 kcal/mol
reaction energy: -13.0 ± 0.6 kcal/mol


reactant: C=CC(O)(CC)SCN
product: C/C=C(\O)CC.NC=S
barrier: 40.3 ± 0.6 kcal/mol
reaction energy: 2.0 ± 0.6 kcal/mol

reactant: C=CC(O)(CC)SCN
product: C=CC(=O)CC.NCS
barrier: 47.1 ± 0.6 kcal/mol
reaction energy: 9.9 ± 0.6 kcal/mol

reactant: C=CC(O)(CC)SCN
product: CCC1(O)CCNCS1
barrier: 59.8 ± 0.7 kcal/mol
reaction energy: -13.6 ± 0.6 kcal/mol

reactant: C=CC(O)(CC)SCN
product: C/C=C(\O)SCN.C=C
barrier: 66.9 ± 0.6 kcal/mol
reaction energy: 24.1 ± 0.6 kcal/mol

reactant: C=CC(O)(CC)SCN
product: C=C/C(=C\C)SCN.O
barrier: 77.6 ± 0.6 kcal/mol
reaction energy: 13.1 ± 0.6 kcal/mol


reactant: CC1=NC(Cl)(C#N)N=CC1
product: Cc1ccnc(C#N)n1.Cl
barrier: 24.3 ± 0.7 kcal/mol
reaction energy: -18.1 ± 0.7 kcal/mol

reactant: CC1=NC(Cl)(C#N)N=CC1
product: C=C/N=C(\Cl)C#N.CC#N
barrier: 50.9 ± 0.7 kcal/mol
reaction energy: 18.3 ± 0.7 kcal/mol

reactant: CC1=NC(Cl)(C#N)N=CC1
product: C#N.C=C(C)/N=C(\Cl)C#N
barrier: 53.1 ± 0.7 kcal/mol
reaction energy: 25.6 ± 0.7 kcal/mol


reactant: C=C(S)[C@H](CC)[C@@H](O)CO
product: CC[C@@H](C(C)=S)[C@@H](O)CO
barrier: 56.6 ± 0.7 kcal/mol
reaction energy: -6.1 ± 0.7 kcal/mol

reactant: C=C(S)[C@H](CC)[C@@H](O)CO
product: CC[C@@H]1[C@@H](O)CO[C@@]1(C)S
barrier: 62.0 ± 0.7 kcal/mol
reaction energy: -11.8 ± 0.7 kcal/mol

reactant: C=C(S)[C@H](CC)[C@@H](O)CO
product: C=C(S)/C(=C\CO)CC.O
barrier: 72.8 ± 0.7 kcal/mol
reaction energy: 12.8 ± 0.7 kcal/mol

reactant: C=C(S)[C@H](CC)[C@@H](O)CO
product: C=C(O)C(CC)C(=C)S.O
barrier: 78.3 ± 0.7 kcal/mol
reaction energy: 7.4 ± 0.7 kcal/mol

reactant: C=C(S)[C@H](CC)[C@@H](O)CO
product: C=C(S)CCC.O=CCO
barrier: 89.9 ± 0.7 kcal/mol
reaction energy: 13.9 ± 0.7 kcal/mol


reactant: NC1C=CCCN1
product: N=C/C=C\CCN
barrier: 56.7 ± 0.5 kcal/mol
reaction energy: 11.7 ± 0.5 kcal/mol

reactant: NC1C=CCCN1
product: C1=CCCN=C1.N
barrier: 57.9 ± 0.5 kcal/mol
reaction energy: 9.8 ± 0.5 kcal/mol

reactant: NC1C=CCCN1
product: C1=CCNC=C1.N
barrier: 58.3 ± 0.5 kcal/mol
reaction energy: 11.1 ± 0.5 kcal/mol

reactant: NC1C=CCCN1
product: C=CCC(N)N=C
barrier: 72.8 ± 0.5 kcal/mol
reaction energy: 16.8 ± 0.5 kcal/mol

reactant: NC1C=CCCN1
product: C1CN[C@H]2N[C@H]2C1
barrier: 80.3 ± 0.5 kcal/mol
reaction energy: 12.6 ± 0.5 kcal/mol

reactant: NC1C=CCCN1
product: C=NC(N)/C=C\C
barrier: 80.6 ± 2.1 kcal/mol
reaction energy: 17.9 ± 0.5 kcal/mol